Calculated reactions and barriers (gas phase, electronic energies; relative to separate molecules; products apart, ions in contact; from a machine-learned potential, ±0.5 kcal/mol)

reactant: CC(C)=N[C:4]#C[O:3][NH:2][CH3:1]
product: CC(C)=N[CH:4]=C=[O:3].[CH2:1]=[NH:2]
bonds: broken C1–H5, N2–O3; formed C4–H5
reaction energy: -49.3 kcal/mol
barrier: 11.0 kcal/mol

reactant: CNO[C:1]#CN=C(C)[CH3:2]
product: CNO[CH:1]=C=NC(C)=[CH2:2]
bonds: broken C2–H3; formed C1–H3
reaction energy: -8.7 kcal/mol
barrier: 46.8 kcal/mol

reactant: C1PC[C:4]1=N[CH3:3].N=C[C:1](C=O)=[O:2]
product: N=C[C:1](C=O)([OH:2])[C:4]1(N=[CH2:3])CPC1
bonds: broken C3–H5; formed C1–C4, O2–H5
reaction energy: -15.7 kcal/mol
barrier: 28.1 kcal/mol

reactant: CN=C1C[PH:3]C1.N=CC(=O)[CH:1]=[O:2]
product: CN=C1C[P:3]([O:2][CH2:1]C(=O)C=N)C1
bonds: broken P3–H4; formed C1–H4, O2–P3
reaction energy: -29.1 kcal/mol
barrier: 46.5 kcal/mol

reactant: C[BH2:3].C[C:2]1=[CH:1]CC1
product: C[C@H:2]1CC[C@@H:1]1[BH:3]C
bonds: broken B3–H4; formed C1–B3, C2–H4
reaction energy: -34.8 kcal/mol
barrier: -7.0 kcal/mol

reactant: C[BH2:3].C[C:2]1=[CH:1]CC1
product: C[C:2]1([BH:3]C)CC[CH2:1]1
bonds: broken B3–H4; formed C1–H4, C2–B3
reaction energy: -33.9 kcal/mol
barrier: -5.3 kcal/mol

reactant: C[C:2]1=[CH:1]CC1.[CH3:3][BH2:4]
product: C[C@:2]1([BH2:4])CC[C@H:1]1[CH3:3]
bonds: broken C3–B4; formed C1–C3, C2–B4
reaction energy: -22.9 kcal/mol
barrier: 14.9 kcal/mol

reactant: OB(CF)[OH+:1][CH2:2][OH:3]
product: OB(CF)[OH2+:1].[CH2:2]=[O:3]
bonds: broken O1–C2, O3–H4; formed O1–H4
reaction energy: 1.2 kcal/mol
barrier: 16.9 kcal/mol

reactant: OB(CF)[OH+:1]C[OH:2]
product: OB(CF)[O:1]C[OH2+:2]
bonds: broken O1–H3; formed H3–O2
reaction energy: 1.2 kcal/mol
barrier: 30.5 kcal/mol